Calculated reactions, lowest barriers found (gas phase, electronic energies; products apart; closed-shell steps only; machine-learned potential)

**CCCC(Cl)(C=C=O)C(C)=O**
1. CCCC1C(=O)OC(C)=C1Cl; barrier 61 ± 1 kcal/mol, ΔE = -20 ± 1 kcal/mol
2. C=C1OC(=O)CC1(Cl)CCC; barrier 66 ± 1 kcal/mol, ΔE = -18 ± 1 kcal/mol
3. CCCC1(Cl)C=C(O)CC1=O; barrier 75 ± 1 kcal/mol, ΔE = -12 ± 1 kcal/mol
4. C=C=O.CCC/C(Cl)=C/C=O; barrier 82 ± 1 kcal/mol, ΔE = 25 ± 1 kcal/mol  (loss of ketene)
5. C=C=O.CCC/C(Cl)=C\C=O; barrier 85 ± 1 kcal/mol, ΔE = 26 ± 1 kcal/mol  (loss of ketene)
6. CCCC(Cl)(C#CO)C(C)=O; barrier 96 ± 1 kcal/mol, ΔE = 32 ± 1 kcal/mol

**C/C(O)=C(/C)N(C)CO**
1. C/N=C(\C)C(C)O.C=O; barrier 35 ± 1 kcal/mol, ΔE = 10 ± 1 kcal/mol  (loss of formaldehyde)
2. C=O.CN/C(C)=C(\C)O; barrier 39 ± 1 kcal/mol, ΔE = 19 ± 1 kcal/mol  (loss of formaldehyde)
3. C.CC([O-])=C=[N+](C)CO; barrier 72 ± 1 kcal/mol, ΔE = 31 ± 1 kcal/mol  (loss of methane)
4. C=C=C(C)N(C)CO.O; barrier 81 ± 1 kcal/mol, ΔE = 25 ± 1 kcal/mol  (loss of water)
5. C.CC(=C=O)N(C)CO; barrier 92 ± 1 kcal/mol, ΔE = 19 ± 1 kcal/mol  (loss of methane)

**C=CC(OC)C(C)=S**
1. C/C=C/C(C)=S.C=O; barrier 47 ± 1 kcal/mol, ΔE = 3 ± 1 kcal/mol  (loss of formaldehyde)
2. C=C/C(OC)=C(/C)S; barrier 55 ± 1 kcal/mol, ΔE = -1 ± 1 kcal/mol  ([1,3] hydrogen shift)
3. C=C1S[C@@H](C)[C@H]1OC; barrier 58 ± 1 kcal/mol, ΔE = -2 ± 1 kcal/mol
4. C=CC(OC)C(=C)S; barrier 61 ± 1 kcal/mol, ΔE = 3 ± 1 kcal/mol  ([1,3] hydrogen shift)
5. C=C1SCCC1OC; barrier 62 ± 1 kcal/mol, ΔE = -17 ± 1 kcal/mol
6. C=C[C@@H]1OC[C@]1(C)S; barrier 65 ± 2 kcal/mol, ΔE = 1 ± 1 kcal/mol
7. C#C.CO/C=C(/C)S; barrier 66 ± 1 kcal/mol, ΔE = 39 ± 1 kcal/mol  (loss of acetylene)

**C[C@@]12CN[C@@H]1[C@H](F)O2**
1. CC1=CNC1.O=CF; barrier 52 ± 1 kcal/mol, ΔE = 6 ± 1 kcal/mol  (retro-[2+2] cycloaddition)
2. CC(=O)CN/C=C\F; barrier 57 ± 1 kcal/mol, ΔE = -18 ± 1 kcal/mol
3. C=N.CC1=CC(F)O1; barrier 69 ± 2 kcal/mol, ΔE = 21 ± 1 kcal/mol  (retro-[2+2] cycloaddition)
4. C=C1CN[C@@H]1[C@@H](O)F; barrier 70 ± 1 kcal/mol, ΔE = -8 ± 1 kcal/mol

**CC/C(CO)=N/P**
1. C=C(CC)N=P.O; barrier 57 ± 1 kcal/mol, ΔE = 12 ± 1 kcal/mol  (loss of water)
2. CCC1(NP)CO1; barrier 63 ± 1 kcal/mol, ΔE = 8 ± 1 kcal/mol
3. CCC#[N+][PH-].CO; barrier 76 ± 1 kcal/mol, ΔE = 37 ± 1 kcal/mol  (loss of methanol)
4. CCC(=N)C=O.P; barrier 86 ± 2 kcal/mol, ΔE = 12 ± 1 kcal/mol

**CCC(N)CN(C)C**
1. C/C=C/CN(C)C.N; barrier 81 ± 1 kcal/mol, ΔE = 16 ± 1 kcal/mol  (loss of ammonia)
2. CC.CN(C)CC=N; barrier 106 ± 1 kcal/mol, ΔE = 20 ± 1 kcal/mol  (loss of ethane)

**FC1=C=NCN=C1**
1. C=N/C=C(/F)C#N; barrier 4 ± 1 kcal/mol, ΔE = -43 ± 1 kcal/mol  (ring opening)
2. C#N.C=NC#CF; barrier 39 ± 1 kcal/mol, ΔE = 18 ± 1 kcal/mol  (retro-[4+2] cycloaddition)
3. Fc1cncnc1; barrier 54 ± 1 kcal/mol, ΔE = -77 ± 1 kcal/mol  ([1,3] hydrogen shift)
4. FC1[C]N=CN=C1; barrier 59 ± 2 kcal/mol, ΔE = 0 ± 1 kcal/mol  ([1,4] hydrogen shift)

**C=C/C(N)=C(/C)OCNN**
1. C=CC(N)C(C)=O.C=NN; barrier 34 ± 1 kcal/mol, ΔE = 2 ± 1 kcal/mol
2. C=CC(N)(CNN)C(C)=O; barrier 46 ± 2 kcal/mol, ΔE = -14 ± 1 kcal/mol  ([1,3] shift of a group)
3. CC1=C(N)CCN(N)CO1; barrier 91 ± 1 kcal/mol, ΔE = -14 ± 1 kcal/mol